Loss of carbon dioxide: 10 computed examples (gas phase, electronic energies; products apart; closed-shell steps only)

(barrier, reaction energy; kJ/mol)
- O=C(O)CCC(=O)C(F)F → CCC(=O)C(F)F.O=C=O: 332 ± 3, -19 ± 3
- CC(=O)C(=O)CCC(=O)O → CCC(=O)C(C)=O.O=C=O: 327 ± 2, -17 ± 2
- CC(=O)O/C=C/CC(=O)O → C=CCOC(C)=O.O=C=O: 205 ± 2, -15 ± 2
- CSC(=O)CCC(=O)O → CCC(=O)SC.O=C=O: 324 ± 3, -18 ± 3
- O=C(O)CC(=O)CC1CC1 → C=C(O)CC1CC1.O=C=O: 116 ± 2, 18 ± 2
- COC(=O)CCC(=O)O → CCC(=O)OC.O=C=O: 320 ± 2, -17 ± 2
- CC(=O)OC(=O)CC(C)C → CC(=O)CC(C)C.O=C=O: 310 ± 2, -29 ± 2
- C=CCC(=O)O → C=CC.O=C=O: 184 ± 1, -25 ± 1
- O=CCC(=O)O → C=CO.O=C=O: 119 ± 1, 5 ± 1
- O=CCC(=O)CC(=O)O → C=C(O)CC=O.O=C=O: 124 ± 2, 15 ± 2